Calculated reaction energies (gas phase, electronic energies; products in contact; closed-shell steps only)

From COCC(=O)[O-]

| product | reaction energy (kJ/mol) | kind |
|---|---|---|
| CO/C=C(\[O-])O | +135 ± 1 | [1,3] hydrogen shift |
| C=C([O-])O.C=O | +102 ± 1 | loss of formaldehyde |
| COC(=O)C[O-] | +117 ± 1 | [1,4] shift of a group |


From C=CC(C)(C)C(=O)C(N)=O

| product | reaction energy (kJ/mol) | kind |
|---|---|---|
| C=CC(C)(C)C(=O)C(=N)O | +65 ± 3 | [1,3] hydrogen shift |
| CC1OC(=N)C(=O)C1(C)C | +8 ± 3 |  |
| CC1NC(=O)C(=O)C1(C)C | -50 ± 3 |  |
| CC1(C)CCOC(=N)C1=O | +28 ± 3 |  |
| CC1(C)C([O-])=C2[NH2+]CC1O2 | +269 ± 3 |  |
| CC1(C)CCNC(=O)C1=O | -43 ± 3 |  |